Easiest reactions found, calculated (gas phase, electronic energies; relative to separate molecules; products apart, ions in contact; closed-shell steps only)

**C=CSN.OC1=C(F)CO1**

| product | barrier (kJ/mol) | reaction energy (kJ/mol) | kind |
|---|---|---|---|
| C[C@H](SN)[C@]1(F)COC1=O | 52 ± 3 | -274 ± 3 | addition |
| C[C@H](SN)[C@@]1(F)COC1=O | 67 ± 3 | -276 ± 3 | addition |

**CC1C=CN(O)CS1**

| product | barrier (kJ/mol) | reaction energy (kJ/mol) | kind |
|---|---|---|---|
| CC1=CC=NCS1.O | 210 ± 9 | -130 ± 2 | loss of water |
| C[C@H]1SCN=C[C@@H]1O | 211 ± 9 | -148 ± 2 | [1,3] shift of a group |
| CC1C=CN(CO)S1 | 242 ± 3 | -100 ± 2 |  |
| C[C@H]1C[C@@H]2ON2CS1 | 299 ± 2 | +27 ± 2 |  |

**C=C1[C@H](F)CC[C@@]1(C)/C=C/N**

| product | barrier (kJ/mol) | reaction energy (kJ/mol) | kind |
|---|---|---|---|
| C[C@]12[C@H](F)CC[C@@]1(C)[C@@H]2C=N | 254 ± 3 | -11 ± 3 |  |

**C1=NOC[SiH2]1.CC#CNF**

| product | barrier (kJ/mol) | reaction energy (kJ/mol) | kind |
|---|---|---|---|
| C#[N+]OC[SiH2]F.CC#C[NH-] | 77 ± 9 | -87 ± 9 |  |
| C/C=C(\NF)N1C=[SiH]CO1 | 180 ± 3 | -34 ± 3 | addition |

**C[C@H](Cl)[C@@H]1C[C@@H]1C=S**

| product | barrier (kJ/mol) | reaction energy (kJ/mol) | kind |
|---|---|---|---|
| C/C(Cl)=C\C/C=C/S | 185 ± 2 | -12 ± 2 |  |
| CC(Cl)CCC=C=S | 208 ± 9 | -17 ± 2 |  |
| C[C@H](Cl)[C@H](C)C=C=S | 213 ± 9 | -19 ± 2 |  |
| C=C[C@@H]1C[C@@H]1C=S.Cl | 241 ± 2 | +85 ± 2 | loss of hydrogen chloride |
| C=C(CC=S)C(C)Cl | 249 ± 9 | -12 ± 2 |  |
| C/C=C1\CC1C=S.Cl | 270 ± 2 | +117 ± 2 | loss of hydrogen chloride |
| C[C@H](Cl)[C@@H]1C/C1=C\S | 270 ± 2 | +48 ± 2 | [1,3] hydrogen shift |
| C/C(Cl)=C\CCC=S | 280 ± 9 | -14 ± 2 |  |
| C/C=C\C(C=S)CCl | 290 ± 2 | -5 ± 2 |  |

**C=N[C@]1(C(=O)F)CC[C@H](O)N1**

| product | barrier (kJ/mol) | reaction energy (kJ/mol) | kind |
|---|---|---|---|
| C=NC(N)(CCC=O)C(=O)F | 182 ± 3 | +24 ± 3 |  |
| C=NC1(C(=O)F)CCC=N1.O | 224 ± 3 | +46 ± 3 | loss of water |

**CC1(C#N)CP1.FC1=CNN1**

| product | barrier (kJ/mol) | reaction energy (kJ/mol) | kind |
|---|---|---|---|
| C[C@]1(C(=N)[C@@H]2NN=C2F)CP1 | 119 ± 3 | -96 ± 3 | addition |
| CC1(C(=N)N2NC=C2F)CP1 | 222 ± 3 | -37 ± 3 | addition |

**FC#CN1C=C1**

| product | barrier (kJ/mol) | reaction energy (kJ/mol) | kind |
|---|---|---|---|
| FC1=C=NC=C1 | 84 ± 9 | -192 ± 9 | [1,3] shift of a group |
| FC#CC1C=N1 | 250 ± 2 | -187 ± 2 | [1,3] shift of a group |